Easiest reactions found, calculated (electronic energies, gas phase; reactants and products apart; closed-shell steps only; from a machine-learned potential)

{
  "reactant": "O=C1N[C@H](C(=O)O)[C@@H]1S",
  "reactions_kj_mol": [
    {
      "product": "O=C(O)[C@H]1[NH+]=C(O)[C@H]1[S-]",
      "reaction_energy": 145,
      "barrier": 150,
      "error": 3,
      "type": "[1,4] hydrogen shift"
    },
    {
      "product": "O=C(O)[C@H]1N=C(O)[C@H]1S",
      "reaction_energy": 72,
      "barrier": 299,
      "error": 3
    },
    {
      "product": "O=C(O)CNC(=O)C=S",
      "reaction_energy": -14,
      "barrier": 306,
      "error": 3
    }
  ]
}

* * *

{
  "reactant": "CO[C@H]1SC(=O)[C@@H]1CO",
  "reactions_kj_mol": [
    {
      "product": "CO/C=C/CO.O=C=S",
      "reaction_energy": 8,
      "barrier": 152,
      "error": 3,
      "type": "retro-[2+2] cycloaddition"
    },
    {
      "product": "C=O.COC1C=C(O)S1",
      "reaction_energy": 192,
      "barrier": 206,
      "error": 3,
      "type": "loss of formaldehyde"
    },
    {
      "product": "COC(=O)C(C=S)CO",
      "reaction_energy": -7,
      "barrier": 215,
      "error": 3
    },
    {
      "product": "C=C1C(=O)SC1OC.O",
      "reaction_energy": 56,
      "barrier": 256,
      "error": 3,
      "type": "loss of water"
    },
    {
      "product": "COC(S)C(=C=O)CO",
      "reaction_energy": 88,
      "barrier": 283,
      "error": 3
    },
    {
      "product": "O=C1CO[C@@H](S)[C@H]1CO",
      "reaction_energy": -7,
      "barrier": 314,
      "error": 3
    },
    {
      "product": "COC(=S)C(C=O)CO",
      "reaction_energy": 10,
      "barrier": 317,
      "error": 3
    },
    {
      "product": "COC1SC(O)=C1CO",
      "reaction_energy": 102,
      "barrier": 374,
      "error": 3,
      "type": "[1,3] hydrogen shift"
    },
    {
      "product": "C=O.COC1CC(=O)S1",
      "reaction_energy": 86,
      "barrier": 406,
      "error": 3,
      "type": "loss of formaldehyde"
    }
  ]
}

* * *

{
  "reactant": "CCN1CN1C",
  "reactions_kj_mol": [
    {
      "product": "CNCN1CC1",
      "reaction_energy": -43,
      "barrier": 272,
      "error": 9
    },
    {
      "product": "CN(C)N1CC1",
      "reaction_energy": 31,
      "barrier": 502,
      "error": 2
    }
  ]
}

* * *

{
  "reactant": "CC#C[C@H]1C[C@@]1(C)Br",
  "reactions_kj_mol": [
    {
      "product": "CC#C/C=C(/C)CBr",
      "reaction_energy": -53,
      "barrier": 184,
      "error": 9
    },
    {
      "product": "C=C(Br)CC=C=CC",
      "reaction_energy": -14,
      "barrier": 231,
      "error": 2
    },
    {
      "product": "Br.C=C1CC1C#CC",
      "reaction_energy": 133,
      "barrier": 278,
      "error": 3,
      "type": "loss of hydrogen bromide"
    },
    {
      "product": "Br.CC#CC1C=C1C",
      "reaction_energy": 173,
      "barrier": 298,
      "error": 3,
      "type": "loss of hydrogen bromide"
    },
    {
      "product": "C=C=C=CCC(C)Br",
      "reaction_energy": 9,
      "barrier": 328,
      "error": 9
    },
    {
      "product": "C=C=C=CC(C)(C)Br",
      "reaction_energy": 0,
      "barrier": 328,
      "error": 2
    }
  ]
}

* * *

{
  "reactant": "CC(O)/C=C/F.CC1=CNC1=S",
  "reactions_kj_mol": [
    {
      "product": "C/C(O)=C/[C@H](F)[C@H]1NC(=S)[C@@H]1C",
      "reaction_energy": -215,
      "barrier": 103,
      "error": 4,
      "type": "addition"
    },
    {
      "product": "CC1=CN[C@]1(S)O[C@H](C)/C=C/F",
      "reaction_energy": -33,
      "barrier": 129,
      "error": 4,
      "type": "addition"
    },
    {
      "product": "CC1=CN=C1S[C@H](CF)[C@H](C)O",
      "reaction_energy": 5,
      "barrier": 186,
      "error": 4,
      "type": "addition"
    },
    {
      "product": "C[C@H](/C=C/F)O[C@]1(C)CNC1=S",
      "reaction_energy": -135,
      "barrier": 215,
      "error": 4,
      "type": "addition"
    },
    {
      "product": "CC1=CN([C@H](F)C[C@@H](C)O)C1=S",
      "reaction_energy": -122,
      "barrier": 238,
      "error": 4,
      "type": "addition"
    }
  ]
}

* * *

{
  "reactant": "O/C=C/C1NO1.S=NC1=C2CC21",
  "reactions_kj_mol": [
    {
      "product": "O[C@H]1[C@H]([C@H]2NO2)[C@@]12CC=C2N=S",
      "reaction_energy": -260,
      "barrier": 24,
      "error": 9
    }
  ]
}

* * *

{
  "reactant": "CC(=O)NC1CNC1=O",
  "reactions_kj_mol": [
    {
      "product": "C=CNC(C)=O.N=C=O",
      "reaction_energy": 27,
      "barrier": 217,
      "error": 3,
      "type": "retro-[2+2] cycloaddition"
    },
    {
      "product": "C.O=C=NC1CNC1=O",
      "reaction_energy": 74,
      "barrier": 367,
      "error": 3,
      "type": "loss of methane"
    },
    {
      "product": "CC(=O)NC1=C(O)NC1",
      "reaction_energy": 105,
      "barrier": 385,
      "error": 3,
      "type": "[1,3] hydrogen shift"
    },
    {
      "product": "CNC(=O)/C=N\\C(C)=O",
      "reaction_energy": 23,
      "barrier": 392,
      "error": 3
    }
  ]
}

* * *

{
  "reactant": "O=C1NCC1O",
  "reactions_kj_mol": [
    {
      "product": "C=CO.N=C=O",
      "reaction_energy": 19,
      "barrier": 210,
      "error": 2,
      "type": "retro-[2+2] cycloaddition"
    },
    {
      "product": "[O-]C1C[NH+]=C1O",
      "reaction_energy": 205,
      "barrier": 210,
      "error": 2,
      "type": "[1,4] hydrogen shift"
    },
    {
      "product": "OC1=NCC1O",
      "reaction_energy": 67,
      "barrier": 270,
      "error": 2,
      "type": "[1,3] hydrogen shift"
    },
    {
      "product": "C=N.O=C=CO",
      "reaction_energy": 212,
      "barrier": 278,
      "error": 2,
      "type": "retro-[2+2] cycloaddition"
    },
    {
      "product": "O.O=C1C=CN1",
      "reaction_energy": 111,
      "barrier": 352,
      "error": 2,
      "type": "loss of water"
    },
    {
      "product": "OC1=C(O)NC1",
      "reaction_energy": 134,
      "barrier": 385,
      "error": 2,
      "type": "[1,3] hydrogen shift"
    }
  ]
}

* * *

{
  "reactant": "C/C=C1\\C(C)=CC1(C)S",
  "reactions_kj_mol": [
    {
      "product": "CC=C=C(C)/C=C(\\C)S",
      "reaction_energy": 28,
      "barrier": 168,
      "error": 3,
      "type": "ring opening"
    },
    {
      "product": "CC=C=C(C)/C=C(/C)S",
      "reaction_energy": 22,
      "barrier": 201,
      "error": 3,
      "type": "ring opening"
    },
    {
      "product": "C=C1C=C(C)/C1=C/C.S",
      "reaction_energy": 92,
      "barrier": 254,
      "error": 3,
      "type": "loss of hydrogen sulfide"
    }
  ]
}

* * *

{
  "reactant": "CC(O)CBr.N=C1CC=CN1",
  "reactions_kj_mol": [
    {
      "product": "CC(O)CBr.NC1=NC=CC1",
      "reaction_energy": -8,
      "barrier": 16,
      "error": 3
    },
    {
      "product": "C[C@H](CBr)O[C@@]1(N)CC=CN1",
      "reaction_energy": -25,
      "barrier": 129,
      "error": 3,
      "type": "addition"
    },
    {
      "product": "C[C@H](CBr)O[C@H]1CNC(=N)C1",
      "reaction_energy": -48,
      "barrier": 252,
      "error": 3,
      "type": "addition"
    }
  ]
}

* * *

{
  "reactant": "CC#C[C@H]1C(=O)N[C@@H]1[SiH3]",
  "reactions_kj_mol": [
    {
      "product": "CC#C/C=C([O-])\\[NH+]=C/[SiH3]",
      "reaction_energy": 139,
      "barrier": 193,
      "error": 9,
      "type": "ring opening"
    },
    {
      "product": "CC#C[C@H]1C(O)=N[C@@H]1[SiH3]",
      "reaction_energy": 61,
      "barrier": 264,
      "error": 3,
      "type": "[1,3] hydrogen shift"
    },
    {
      "product": "CC=C=CC([SiH3])N=C=O",
      "reaction_energy": -28,
      "barrier": 336,
      "error": 9
    },
    {
      "product": "CC#C/C=C/N([SiH3])C=O",
      "reaction_energy": -75,
      "barrier": 371,
      "error": 3
    }
  ]
}

* * *

{
  "reactant": "CC(=C=C=O)N1CO1",
  "reactions_kj_mol": [
    {
      "product": "C/C(C=C=O)=N/C=O",
      "reaction_energy": -328,
      "barrier": 100,
      "error": 9
    },
    {
      "product": "CC1=NCOC1=C=O",
      "reaction_energy": -263,
      "barrier": 101,
      "error": 9,
      "type": "[1,3] shift of a group"
    },
    {
      "product": "C=[N+]([O-])C(C)=C=C=O",
      "reaction_energy": -31,
      "barrier": 150,
      "error": 3,
      "type": "ring opening"
    },
    {
      "product": "CC12OCN1C2=C=O",
      "reaction_energy": -58,
      "barrier": 189,
      "error": 9
    }
  ]
}